Computed reactant, transition state and product (gas phase, electronic energies; machine-learned potential, ±0.6 kcal/mol)

CC1=C(C#N)OCC=C1 → C=C/C=C(/C)C(=O)C#N (ring opening)

Start (Å)
C 2.04 -0.43 0.48
C 0.63 -0.21 0.02
C 0.36 0.33 -1.31
C -0.86 0.78 -1.60
C -1.88 0.78 -0.51
O -1.73 -0.37 0.33
C -0.45 -0.55 0.75
C -0.36 -1.24 2.00
N -0.27 -1.81 3.01
H 2.08 -0.96 1.42
H 2.59 -1.00 -0.27
H 2.55 0.53 0.60
H 1.16 0.33 -2.04
H -1.12 1.15 -2.58
H -2.90 0.72 -0.89
H -1.79 1.68 0.11

Saddle point (Å), 29 kcal/mol above the start
C 1.91 0.12 0.78
C 0.54 0.13 0.18
C 0.39 0.41 -1.19
C -0.87 0.49 -1.79
C -1.93 0.80 -0.96
O -1.78 -0.48 0.55
C -0.54 -0.54 0.81
C -0.18 -1.58 1.76
N 0.09 -2.40 2.54
H 1.95 -0.48 1.70
H 2.65 -0.29 0.09
H 2.22 1.13 1.04
H 1.28 0.38 -1.80
H -1.01 0.18 -2.81
H -2.95 0.65 -1.28
H -1.78 1.53 -0.18

Product (Å), 11 kcal/mol from the start
C 1.99 0.03 0.72
C 0.58 0.06 0.22
C 0.30 0.29 -1.09
C -0.97 0.27 -1.82
C -2.14 0.80 -1.46
O -1.58 0.15 1.28
C -0.47 -0.31 1.19
C -0.06 -1.37 2.15
N 0.24 -2.21 2.89
H 2.27 -0.96 1.08
H 2.68 0.31 -0.08
H 2.13 0.73 1.54
H 1.17 0.42 -1.72
H -0.89 -0.19 -2.80
H -2.98 0.74 -2.13
H -2.27 1.32 -0.53

Bond lengths, start to saddle to product (Å; atoms in order): C5–O6 1.43, 1.99, 2.88


C=C1C/C1=C1\SC=C1O → C=C1CC1=C=C(O)C=S (ring opening)

Start (Å)
C 1.50 2.05 -0.25
C 0.28 1.53 -0.21
C -1.19 1.78 -0.26
C -0.59 0.42 -0.09
C -0.78 -0.88 0.07
S -2.25 -1.90 0.18
C -0.83 -3.00 0.35
C 0.10 -2.03 0.24
O 1.45 -2.08 0.28
H 1.65 3.11 -0.37
H 2.38 1.42 -0.16
H -1.64 2.02 -1.22
H -1.67 2.23 0.60
H -0.81 -4.07 0.49
H 1.79 -1.20 0.12

Saddle point (Å), 31 kcal/mol above the start
C 1.41 2.26 0.44
C 0.31 1.68 -0.00
C -1.07 1.80 -0.54
C -0.40 0.47 -0.29
C -0.52 -0.82 -0.26
S -2.37 -2.08 0.67
C -0.89 -2.89 0.55
C 0.00 -2.10 -0.16
O 1.18 -2.53 -0.68
H 1.48 3.34 0.49
H 2.25 1.68 0.78
H -1.21 2.11 -1.56
H -1.86 2.07 0.15
H -0.66 -3.83 1.02
H 1.75 -1.77 -0.84

Product (Å), 11 kcal/mol from the start
C 1.00 2.52 1.07
C 0.27 1.82 0.22
C -0.74 1.80 -0.86
C -0.11 0.55 -0.30
C -0.05 -0.74 -0.32
S -2.02 -2.36 1.55
C -0.88 -2.88 0.53
C -0.02 -2.06 -0.30
O 0.84 -2.81 -1.08
H 0.94 3.59 1.11
H 1.68 2.02 1.76
H -0.44 2.10 -1.86
H -1.78 1.99 -0.61
H -0.68 -3.95 0.42
H 1.40 -2.21 -1.58

Changing bonds at start, saddle and product (Å; atoms numbered as listed): C5–S6 1.79, 2.42, 3.16


C=Cc1ccncc1.[CH2-]C#N → N#CCCC=C1C=C[N-]C=C1 (addition)

Start (Å)
C -0.09 1.80 0.35
C 0.96 1.36 -0.35
C 1.16 -0.02 -0.81
C 0.25 -1.05 -0.56
C 0.54 -2.32 -1.03
N 1.64 -2.66 -1.72
C 2.51 -1.67 -1.95
C 2.32 -0.36 -1.52
H -0.90 1.15 0.65
H -0.14 2.83 0.65
H 1.76 2.05 -0.62
H -0.67 -0.87 -0.01
H -0.16 -3.13 -0.84
H 3.40 -1.93 -2.50
H 3.06 0.40 -1.75
C -3.24 1.42 2.70
C -2.86 0.36 1.89
N -2.48 -0.49 1.17
H -2.96 1.39 3.74
H -4.14 1.96 2.44

Saddle point (Å), 4 kcal/mol above the start
C -0.82 1.78 -0.12
C 0.48 1.38 -0.28
C 0.87 0.03 -0.58
C -0.02 -1.06 -0.52
C 0.44 -2.33 -0.83
N 1.70 -2.63 -1.20
C 2.54 -1.59 -1.23
C 2.19 -0.29 -0.94
H -1.64 1.15 -0.46
H -1.05 2.82 0.02
H 1.28 2.10 -0.12
H -1.04 -0.93 -0.20
H -0.25 -3.17 -0.79
H 3.57 -1.83 -1.51
H 2.94 0.49 -0.99
C -1.85 1.30 2.04
C -2.72 0.30 1.60
N -3.41 -0.51 1.10
H -0.98 0.97 2.59
H -2.31 2.22 2.38

Product (Å), -22 kcal/mol from the start
C -1.28 1.38 -0.04
C 0.20 1.27 -0.24
C 0.83 0.07 -0.46
C 0.17 -1.21 -0.53
C 0.88 -2.37 -0.77
N 2.21 -2.47 -0.94
C 2.85 -1.27 -0.87
C 2.25 -0.05 -0.64
H -1.83 0.75 -0.75
H -1.62 2.40 -0.19
H 0.79 2.18 -0.20
H -0.91 -1.28 -0.42
H 0.33 -3.30 -0.82
H 3.92 -1.31 -1.00
H 2.87 0.84 -0.61
C -1.70 0.94 1.39
C -3.15 1.03 1.61
N -4.29 1.13 1.75
H -1.38 -0.09 1.56
H -1.20 1.56 2.13

Bond lengths, start to saddle to product (Å; atoms in order): C1–C16 3.95, 2.44, 1.55